Calculated reactions, lowest barriers found (gas phase, no zero-point energy; reactants and products apart; machine-learned potential, ±3 kJ/mol)

Reactant: C=COC(=O)F.CN1CPO1
Product: CC(OC(=O)F)P1CN(C)O1
Barrier: 113 kJ/mol
Reaction energy: -142 kJ/mol

Reactant: C=COC(=O)F.CN1CPO1
Product: C=COP1CN(C)O1.O=CF
Barrier: 193 kJ/mol
Reaction energy: -72 kJ/mol

Reactant: C=COC(=O)F.CN1CPO1
Product: C=COC1(F)CN(C)OPO1
Barrier: 227 kJ/mol
Reaction energy: -152 kJ/mol